Easiest reactions found, calculated (gas phase, electronic energies; reactants and products apart; machine-learned potential)

product, barrier, reaction energy (kJ/mol)

CC1=CCCC(F)/C1=C(/O)F
CC1=CCCC(F)C1=C=O.F	196 ± 3	26 ± 3  (loss of hydrogen fluoride)

CCO.COC(=O)/C=C\C1CC1
CCOC(CC(=O)OC)C1CC1	191 ± 2	-62 ± 2  (addition)
CCOC(CC1CC1)C(=O)OC	257 ± 2	-55 ± 2  (addition)
CO/C(O)=C/[C@H](C1CC1)[C@H](C)O	259 ± 2	-2 ± 2  (addition)

CC(C)(C)C#[N+][B-](F)(F)F
CC(C)(C)/C(F)=N/B(F)F	167 ± 3	89 ± 3  ([1,3] shift of a group)
C#N.C=C(C)C.FB(F)F	306 ± 3	164 ± 3
CC(C)CC#[N+][B-](F)(F)F	335 ± 3	4 ± 3

C=CN(C)C.COC(=O)/C=C\CC#N
COC1=C[C@H](CC#N)[C@@H](N(C)C)CO1	162 ± 4	-23 ± 4  ([4+2] cycloaddition)

CC(=O)O.COC(=O)/C=C/C1CC1
COC(=O)CC(OC(C)=O)C1CC1	122 ± 2	-64 ± 2  (addition)
C=C(O)OC(CC(=O)OC)C1CC1	195 ± 2	47 ± 2  (addition)

C#[N+][O-].COC(=O)/C=C/Oc1ccccc1
COC1(/C=C/Oc2ccccc2)OC=NO1	104 ± 5	-85 ± 5  ([3+2] cycloaddition)

C=CC/C=C/C(=O)OC.S
C=CC/C=C/C(=O)S.CO	189 ± 3	46 ± 3
COC(=O)/C=C/CC(C)S	196 ± 3	-93 ± 3  (addition)
C=CCC(S)CC(=O)OC	200 ± 3	-80 ± 3  (addition)
COC(=O)/C=C/CCCS	210 ± 3	-87 ± 3  (addition)
C=CCCC(S)C(=O)OC	211 ± 3	-75 ± 3  (addition)

CC=C=NC(C)(F)OCC
C/C=C/N=C(/C)F.CC=O	172 ± 3	2 ± 3  (loss of acetaldehyde)
C=C(F)OCC.CCC#N	180 ± 3	3 ± 3
C/C=C\N=C(/C)F.CC=O	189 ± 3	5 ± 3  (loss of acetaldehyde)
C=C(N=C=CC)OCC.F	227 ± 3	88 ± 3  (loss of hydrogen fluoride)
CC#C/N=C(/C)OCC.F	245 ± 3	88 ± 3  (loss of hydrogen fluoride)
CC#C/N=C(/C)F.CCO	268 ± 3	118 ± 3  (loss of ethanol)
C=C.CC=C=NC(C)(O)F	296 ± 3	73 ± 3  (loss of ethylene)
CC#CNC(C)(F)OCC	351 ± 3	49 ± 3